Retro-[2+2] cycloaddition, calculated barrier and reaction energy (gas phase, no zero-point energy; products apart; closed-shell steps only)

barrier, reaction energy in kcal/mol
- FCOC1(Br)OCO1 → C=O.O=C(Br)OCF: 34.4 ± 0.6, -9.8 ± 0.6
- NCC1(ON)CCC1 → C=C.C=C(CN)ON: 71.5 ± 2.1, 24.4 ± 0.6
- CC(C)CN1CCC1=O → C=C.CC(C)CN=C=O: 58.5 ± 0.6, 16.2 ± 0.6
- CC(C)CN1CCC1=O → C=C=O.C=NCC(C)C: 71.7 ± 2.1, 38.7 ± 0.6
- C[C@H]1S[C@@](S)(C#N)C1=O → CC=C=O.N#CC(=S)S: 49.0 ± 0.7, 26.7 ± 0.6
- CC[C@]1(O)CO[C@]1(C)F → C=O.CC/C(O)=C(/C)F: 67.9 ± 0.6, 23.1 ± 0.6
- C[C@H]1[C@@H](Br)C(=C=O)[C@H]1C → C/C=C\C.O=C=C=CBr: 62.9 ± 2.1, 35.0 ± 0.6
- CC1(C)N[SiH2]C1(C)Cl → CC(C)=C(C)Cl.N=[SiH2]: 53.0 ± 0.6, 42.0 ± 0.6
- CN1OCC1C(O)=S → C/N=C/C(O)=S.C=O: 37.6 ± 2.1, -26.3 ± 0.6
- C[C@]1(O)[C@](C)(F)[C@]12CCO2 → C=C1[C@@](C)(O)[C@]1(C)F.C=O: 67.9 ± 0.8, 22.4 ± 0.7